Isomers, calculated energies in kcal/mol (gas phase, no zero-point energy; best shapes found; ±0.6 kcal/mol)

COC(=O)/C=C(\O)C(O)C(F)F ≈ COC(=O)CC(=O)C(O)C(F)F < CO[C@]1(O)CC(=O)[C@@H](C(F)F)O1 < COC(=O)C[C@]1(O)O[C@H]1C(F)F
0, 0, 10, 16

C[C@H]1NCNS[C@@H]1CO < C=NS[C@H](CO)[C@@H](C)N < C/C=N/CNSCCO < C=CC(CO)SNCN < C/C=N/CN[SH+][CH-]CO
0, 12, 13, 17, 64